Isomers, calculated energies in kJ/mol (electronic energies, gas phase; best shapes found; machine-learned potential, ±2 kJ/mol)

| isomer | energy |
|---|---|
| C=C(C=C(C)C)SCC | 0 |
| C=C(C)/C=C(\C)SCC | 1 |
| CCSC1=CC(C)(C)C1 | 25 |

| isomer | energy |
|---|---|
| CC(C(N)=O)C(=O)[O-] | 0 |
| C/C(C(=O)O)=C(/N)[O-] | 49 |
| CC(C(=N)O)C(=O)[O-] | 67 |
| C/C=C(/[O-])OC(N)=O | 115 |
| C/C=C(\[O-])OC(N)=O | 146 |

| isomer | energy |
|---|---|
| CC(=O)C1CSCC1=O | 0 |
| CC(=O)OC1=CCSC1 | 18 |
| C=C/C(=C\S)OC(C)=O | 87 |

| isomer | energy |
|---|---|
| C/C(=C/Cl)C(C)F | 0 |
| C/C=C(/C)C(F)Cl | 6 |
| C/C=C(/Cl)C(C)F | 8 |

| isomer | energy |
|---|---|
| C#C/C(=N\CCC)N(C)C | 0 |
| C=C=C(/N=C/CC)N(C)C | 20 |
| C=NC(=C=CCC)N(C)C | 34 |

| isomer | energy |
|---|---|
| NC1(F)CCCO1 | 0 |
| C=CCC(N)(O)F | 35 |
| N=C(F)CCCO | 44 |
| N/C(F)=C/CCO | 93 |